Lowest calculated barriers found (gas phase, electronic energies; reactants and products apart; closed-shell steps only; machine-learned potential, ±0.5 kcal/mol)

{
  "reactant": "O=C(S)CCS.O=C=C=C(O)Br",
  "reactions_kcal_mol": [
    {
      "product": "O=C=C(C(=O)Br)C(O)(S)CCS",
      "reaction_energy": -32,
      "barrier": 3,
      "type": "addition"
    },
    {
      "product": "O=C(S)CCS.O=C=CC(=O)Br",
      "reaction_energy": -28,
      "barrier": 3
    },
    {
      "product": "O=C=C(OC(=S)CCS)C(O)Br",
      "reaction_energy": -2,
      "barrier": 51,
      "type": "addition"
    }
  ]
}

{
  "reactant": "CC(=S)N1CC1=N",
  "reactions_kcal_mol": [
    {
      "product": "CC1=NCC(=N)S1",
      "reaction_energy": -43,
      "barrier": 18,
      "type": "[1,3] shift of a group"
    }
  ]
}

{
  "reactant": "CC1CN(C)C1=N",
  "reactions_kcal_mol": [
    {
      "product": "C=CC.CN=C=N",
      "reaction_energy": 19,
      "barrier": 62,
      "type": "retro-[2+2] cycloaddition"
    },
    {
      "product": "CC1=C([NH-])[NH+](C)C1",
      "reaction_energy": 42,
      "barrier": 81,
      "type": "hydrogen shift"
    },
    {
      "product": "C=NCC(C)C=N",
      "reaction_energy": 6,
      "barrier": 88
    },
    {
      "product": "CCCN(C)C#N",
      "reaction_energy": -5,
      "barrier": 88
    }
  ]
}